Loss of methane, calculated barrier and reaction energy (gas phase, no zero-point energy; products apart; closed-shell steps only)

barrier, reaction energy in kcal/mol
- C/N=N\CC(C)(C)C → C.CC(C)(C)[CH-][N+]#N: 51 ± 1, 6 ± 1
- C/N=N\C → C.[CH2-][N+]#N: 52 ± 1, 4 ± 1
- CB1CCSCC1 → B1=CCSCC1.C: 64 ± 1, 55 ± 1
- CS/C(CO)=C(\N)C=C(N)N → C.N=C(C=C(N)N)C(=S)CO: 67 ± 2, 17 ± 1
- C[Si](C)(C)CC(N)(C#N)CN → C.C[Si]1(C)[CH-]C(N)(C#N)C[NH2+]1: 79 ± 1, 43 ± 1
- CC/C(C)=C/C(C)(O)PC → C.CC/C(C)=C/C(=O)PC: 86 ± 1, 3 ± 1
- CC(N)C(C)(C)N → C.CC(C)(N)C=N: 86 ± 2, 15 ± 1
- CC(=O)NCC(N)C#N → C.N#CC(N)CN=C=O: 87 ± 1, 17 ± 1
- CC(=O)NCC(N)(C#N)CC(=O)O → C.N#CC(N)(CN=C=O)CC(=O)O: 88 ± 1, 18 ± 1
- C[C@H](N)C(=S)[C@](C)(O)Cl → C.CC(N)C(=S)C(=O)Cl: 101 ± 1, 11 ± 1